Calculated barriers for different R in [R]CC(N)(O)C(F)F (loss of water) (electronic energies, gas phase; closed-shell steps only; lowest routes found; machine-learned potential, ±0.6 kcal/mol)

R = fluoromethyl: NC(O)(CCF)C(F)F → N=C(CCF)C(F)F.O

barrier, kcal/mol
CC(N)(O)C(F)F → CC(=N)C(F)F.O: 59.8
NC(O)(CCF)C(F)F → N=C(CCF)C(F)F.O: 60.2
NCC(N)(O)C(F)F → N=C(CN)C(F)F.O: 60.5
NC(O)(CC(F)(F)F)C(F)F → N=C(CC(F)(F)F)C(F)F.O: 62.5
N#CCC(N)(O)C(F)F → N#CCC(=N)C(F)F.O: 62.8